Easiest reactions found, calculated (gas phase, electronic energies; relative to separate molecules; ±3 kJ/mol)

Start: COC1C=C1C.N#CSNCl
  C=C1[C@H](C(=N)SNCl)[C@H]1OC   barrier 117 kJ/mol; energy change -104 kJ/mol
  COC1=CC1(C)C(=N)SNCl   barrier 152 kJ/mol; energy change -81 kJ/mol
  COC1=CC1(C)/N=C/SNCl   barrier 171 kJ/mol; energy change -46 kJ/mol